CC(=O)C1CO1 with 12 partners: lowest computed barriers found (electronic energies, gas phase; relative to separate molecules; from a machine-learned potential, ±0.5 kcal/mol)

- hydrogen chloride → C[C@](O)(Cl)[C@@H]1CO1 (barrier 23.8 kcal/mol, reaction energy -10.8 kcal/mol)
- isoprene → CC1=CC[C@](C)([C@@H]2CO2)OC1 (barrier 30.0 kcal/mol, reaction energy -21.0 kcal/mol)
- hydrogen sulfide → C[C@](O)(S)[C@H]1CO1 (barrier 37.8 kcal/mol, reaction energy -8.0 kcal/mol)
- formic acid → C[C@](O)(OC=O)[C@@H]1CO1 (barrier 10.7 kcal/mol, reaction energy -8.7 kcal/mol)
- hydroxylamine → C[C@](O)(NO)[C@H]1CO1 (barrier 28.4 kcal/mol, reaction energy -12.4 kcal/mol)
- hydrazine → C[C@](O)(NN)[C@H]1CO1 (barrier 28.7 kcal/mol, reaction energy -12.9 kcal/mol)
- acetic acid → CC(=O)O[C@](C)(O)[C@H]1CO1 (barrier 9.3 kcal/mol, reaction energy -8.7 kcal/mol)
- 2-methoxybutadiene → C=CC(C)(OC)O/C(C)=C1\CO1 (barrier 50.2 kcal/mol, reaction energy 11.8 kcal/mol)
- ethanol → CCO[C@](C)(O)[C@@H]1CO1 (barrier 33.9 kcal/mol, reaction energy -10.6 kcal/mol)
- hydrogen fluoride → C[C@](O)(F)[C@@H]1CO1 (barrier 33.6 kcal/mol, reaction energy -11.8 kcal/mol)
- phosphaethene → C=C(OPC)C1CO1 (barrier 23.7 kcal/mol, reaction energy -21.6 kcal/mol)
- dimethylamine → CN(C)[C@](C)(O)[C@H]1CO1 (barrier 25.1 kcal/mol, reaction energy -10.0 kcal/mol)